Easiest reactions found, calculated (electronic energies, gas phase; products apart; closed-shell steps only)

BC(C)CF
→ BF.C=CC: Ea = 14.4 ± 0.3 kcal/mol   reaction energy -21.8 ± 0.3 kcal/mol
→ BC(=C)C.F: Ea = 51.8 ± 0.4 kcal/mol   reaction energy 7.0 ± 0.3 kcal/mol

* * *

COCCB(C)N
→ C=COC.CBN: Ea = 56.2 ± 0.5 kcal/mol   reaction energy 28.4 ± 0.5 kcal/mol
→ C=CB(C)N.CO: Ea = 62.8 ± 0.5 kcal/mol   reaction energy 16.8 ± 0.5 kcal/mol
→ C[NH2+][B-]1(C)CCO1: Ea = 78.5 ± 0.5 kcal/mol   reaction energy 9.6 ± 0.5 kcal/mol
→ CCOCB(C)N: Ea = 78.9 ± 0.5 kcal/mol   reaction energy -2.0 ± 0.5 kcal/mol
→ CB=N.CCOC: Ea = 82.1 ± 0.5 kcal/mol   reaction energy 31.1 ± 0.5 kcal/mol
→ C=O.CCB(C)N: Ea = 82.7 ± 0.5 kcal/mol   reaction energy 10.9 ± 0.5 kcal/mol

* * *

O=C=C1CC1C=C=S
→ C=C1C=CC(=S)C1=O: Ea = 30.5 ± 2.1 kcal/mol   reaction energy -47.5 ± 0.6 kcal/mol
→ S=C1C=CCC#CO1: Ea = 45.8 ± 0.6 kcal/mol   reaction energy 22.0 ± 0.6 kcal/mol
→ O=C1C(=S)[C@H]2[C@@H]3C[C@@]132: Ea = 58.1 ± 0.6 kcal/mol   reaction energy 10.1 ± 0.6 kcal/mol
→ OC#CCC=C=C=S: Ea = 59.5 ± 0.6 kcal/mol   reaction energy 23.7 ± 0.6 kcal/mol

* * *

FC(F)(Cl)N1CC1
→ C/C=N\C(F)(F)Cl: Ea = 61.0 ± 2.1 kcal/mol   reaction energy -13.9 ± 0.5 kcal/mol
→ FC(F)=NCCCl: Ea = 62.4 ± 0.5 kcal/mol   reaction energy -15.6 ± 0.5 kcal/mol
→ F.F/C(Cl)=[N+]1/[CH-]C1: Ea = 66.8 ± 0.5 kcal/mol   reaction energy 74.1 ± 0.5 kcal/mol
→ FCC/N=C(\F)Cl: Ea = 67.4 ± 0.5 kcal/mol   reaction energy -8.0 ± 0.5 kcal/mol
→ Cl.FC1(F)C2CN21: Ea = 71.4 ± 0.5 kcal/mol   reaction energy 31.4 ± 0.5 kcal/mol
→ FC(F)(Cl)[NH+]1[CH-]C1: Ea = 73.9 ± 0.5 kcal/mol   reaction energy 61.6 ± 0.5 kcal/mol